Computed reactions, easiest found (electronic energies, gas phase; reactants and products apart; closed-shell steps only; ±0.5 kcal/mol)

**C=C(C)C(C)(N)[SiH3]**
→ C/C([SiH3])=C(\C)CN: barrier 66.9 kcal/mol   reaction energy -1.9 kcal/mol  ([1,3] shift of a group)
→ C=C(C)C(=C)[SiH3].N: barrier 70.9 kcal/mol   reaction energy 11.9 kcal/mol  (loss of ammonia)
→ CC1(C)NC1(C)[SiH3]: barrier 75.2 kcal/mol   reaction energy 7.0 kcal/mol

---

**CBCC(N)F.CC(O)[BH-]1C=[S+]1**
→ CC(O)BC1[SH+][B-]1(C)CC(N)F: barrier 7.7 kcal/mol   reaction energy -40.4 kcal/mol